Easiest reactions found, calculated (electronic energies, gas phase; reactants and products apart; closed-shell steps only)

**CC(=O)/C=C(/C)C(C)O**

| product | barrier (kcal/mol) | reaction energy (kcal/mol) | kind |
|---|---|---|---|
| C/C(O)=C/C(C)=C(\C)O | 34 ± 1 | +5 ± 1 | [1,5] hydrogen shift |
| CC1=C[C@@](C)(O)O[C@@H]1C | 39 ± 1 | -5 ± 1 |  |
| C/C(O)=C/[C@@]1(C)C[C@@H]1O | 59 ± 1 | +23 ± 1 |  |
| C=C(/C=C(/C)O)C(C)O | 61 ± 1 | +11 ± 1 | [1,5] hydrogen shift |
| CC(=O)C[C@@]1(C)O[C@@H]1C | 64 ± 1 | +10 ± 1 |  |
| C=C(O)/C=C(/C)C(C)O | 68 ± 1 | +13 ± 1 | [1,3] hydrogen shift |
| CO/C(C)=C\C(C)=C\O | 73 ± 1 | +24 ± 1 | [1,5] shift of a group |
| C.CC(=O)/C=C(/C)C=O | 90 ± 1 | +13 ± 1 | loss of methane |
| C/C=C/C(C)=O.CC=O | 93 ± 1 | +15 ± 1 | loss of acetaldehyde |

**CC/C(CBr)=N/CF**

| product | barrier (kcal/mol) | reaction energy (kcal/mol) | kind |
|---|---|---|---|
| Br.C=C(CC)/N=C\F | 52 ± 1 | +14 ± 1 | loss of hydrogen bromide |
| C=N/C(=C/Br)CC.F | 55 ± 1 | +16 ± 1 | loss of hydrogen fluoride |
| C=NC(Br)(CC)CF | 71 ± 1 | +2 ± 1 |  |

**C#C.FB(F)F**

| product | barrier (kcal/mol) | reaction energy (kcal/mol) | kind |
|---|---|---|---|
| F/C=C\B(F)F | 36 ± 1 | +1 ± 1 |  |
| C#CB(F)F.F | 50 ± 1 | +24 ± 1 |  |
| F/C=C/B(F)F | 84 ± 1 | -1 ± 1 |  |

**CC1=CN=C[C@@H](F)[C@@H]1P**

| product | barrier (kcal/mol) | reaction energy (kcal/mol) | kind |
|---|---|---|---|
| CC1=C[C@H](F)[C@@H](P)N=C1 | 32 ± 1 | -1 ± 1 | [1,5] shift of a group |
| C[C@@]12C=NC[C@@H](F)[C@@H]1P2 | 33 ± 1 | -4 ± 1 |  |
| CC1=C(P)C(F)CN=C1 | 44 ± 1 | -1 ± 1 | [1,5] hydrogen shift |
| C[C@H]1C=NC=C(F)[C@@H]1P | 46 ± 1 | +2 ± 1 | [1,5] hydrogen shift |
| C[C@@H]1C=N[C@H]2[C@@H](F)[C@@]12P | 54 ± 1 | +13 ± 1 |  |
| C[C@@]12C=NC[C@]1(F)[C@@H]2P | 63 ± 1 | +12 ± 1 |  |
| F[C@@H]1C=N[C@@H]2C[C@@H]2[C@H]1P | 76 ± 2 | +13 ± 1 |  |

**B[C@@H](C)[C@H](S)[C@](C)(O)[C@H](C)O**

| product | barrier (kcal/mol) | reaction energy (kcal/mol) | kind |
|---|---|---|---|
| B[C@@H](C)[C@H](S)C(=C)[C@H](C)O.O | 69 ± 1 | +13 ± 1 | loss of water |
| C=CC(C)(O)C1[SH+][BH2-]C1C.O | 72 ± 1 | +9 ± 1 | loss of water |
| BCC.C[C@H](O)[C@@](C)(O)C=S | 74 ± 1 | +17 ± 1 |  |
| BC(C)CS.CC(=O)C(C)O | 94 ± 1 | +9 ± 1 |  |
| B[C@@H](C)/C(S)=C(/O)[C@H](C)O.C | 109 ± 1 | +14 ± 1 | loss of methane |

**CC(=S)C(S)Cl.COPC(C)F**

| product | barrier (kcal/mol) | reaction energy (kcal/mol) | kind |
|---|---|---|---|
| COP[C@@H](F)C[C@](C)(S)[C@H](S)Cl | 58 ± 1 | -19 ± 1 | addition |